Easiest reactions found, calculated (gas phase, electronic energies; products apart; closed-shell steps only; from a machine-learned potential)

{
 "reactant": "C/C=C(\\NO)C(C)OC",
 "reactions_kj_mol": [
  {
   "product": "C=CC(=N)C(C)OC.O",
   "reaction_energy": -107,
   "barrier": 183,
   "error": 9,
   "type": "loss of water"
  },
  {
   "product": "C/C=C(/CC)NO.C=O",
   "reaction_energy": 55,
   "barrier": 204,
   "error": 3,
   "type": "loss of formaldehyde"
  },
  {
   "product": "C/C=C(\\[NH2+][O-])C(C)OC",
   "reaction_energy": 94,
   "barrier": 325,
   "error": 3
  }
 ]
}